Computed reactions, easiest found (electronic energies, gas phase; relative to the pair in contact; products in contact)

C=C(C)Cc1ccccc1.[OH-]

| product | barrier (kcal/mol) | reaction energy (kcal/mol) |
|---|---|---|
| C=C(C)[CH-]c1ccccc1.O | 7.7 ± 0.4 | -8.1 ± 0.5 |
| C=C(C)Cc1[c-]cccc1.O | 10.5 ± 0.5 | +10.1 ± 0.4 |
| C=C([CH2-])Cc1ccccc1.O | 11.1 ± 0.4 | +4.3 ± 0.4 |
| C=CC.[O-]Cc1ccccc1 | 91.0 ± 0.5 | +10.5 ± 0.4 |


C/C=C/c1ccc(N)cc1.[NH4+]

| product | barrier (kcal/mol) | reaction energy (kcal/mol) |
|---|---|---|
| C/C=C/c1ccc([NH3+])cc1.N | 0.4 ± 0.8 | -2.5 ± 0.8 |
| C/C=C/C1=CCC(=[NH2+])C=C1.N | 20.4 ± 0.8 | +10.2 ± 0.8 |
| CC([NH3+])/C=C1/C=CC(N)=CC1 | 37.7 ± 0.8 | +24.7 ± 0.8 |
| C/C=C/C1=C[C@H]([NH3+])[C@@H](N)C=C1 | 48.3 ± 0.8 | +25.2 ± 0.8 |


C=C/C=C/c1cccs1.[BH4-]

| product | barrier (kcal/mol) | reaction energy (kcal/mol) |
|---|---|---|
| B.C[CH-]/C=C/c1cccs1 | 14.6 ± 0.7 | +12.3 ± 0.7 |
| [BH2-]1CC1/C=C/c1cccs1.[H][H] | 66.8 ± 0.8 | -2.5 ± 0.7 |
| C=CC=C.[BH3-]c1cccs1 | 84.2 ± 0.7 | -13.3 ± 0.7 |


C=C(C)OC.[OH-]

| product | barrier (kcal/mol) | reaction energy (kcal/mol) |
|---|---|---|
| O.[CH-]=C(C)OC | 8.9 ± 0.2 | +7.9 ± 0.2 |
| C=C([CH2-])OC.O | 9.0 ± 0.2 | +2.1 ± 0.2 |
| C=C(C)O[CH2-].O | 14.2 ± 0.2 | +13.8 ± 0.2 |
| [CH2-]C(C)(O)OC | 16.2 ± 0.3 | +7.6 ± 0.3 |